Calculated relative energies of isomers, eV (gas phase, electronic energies; best shapes found; machine-learned potential)

isomer,energy
C=CN(C)CC(=O)C=N,0.00
C=C(C=N)OC/C=N\C,0.57 ± 0.03
C[N+]1=CCNC=C([O-])C1,1.18 ± 0.09

isomer,energy
CC1COCC1=O,0.00
CC1(O)C=COC1,0.32 ± 0.01
CC1=COCC1O,0.37 ± 0.01
C=C1COCC1O,0.72 ± 0.01
C/C=C/OCC=O,0.92 ± 0.01
C[C@]12COC[C@H]1O2,0.94 ± 0.01
C[C@]12CO[C@H]1[C@H]2O,1.92 ± 0.01